Calculated relative energies of isomers, kJ/mol (electronic energies, gas phase; best shapes found; from a machine-learned potential)

S=c1[nH]occ1S < S=C1CON=C1S < S=C1CONC1=S < C=C([S-])C(=S)[NH+]=O
0, 24 ± 2, 62 ± 2, 197 ± 9